Calculated reactions (gas phase, no zero-point energy; relative to separate molecules; closed-shell steps only)

Start: C/C(N)=C(/C)CF

| product | barrier (kJ/mol) | kind |
|---|---|---|
| C=C(C)C(=C)N.F | 171 ± 2 | loss of hydrogen fluoride |
| C=C(C)C(C)(N)F | 184 ± 2 | [1,3] shift of a group |
| C=C(C)C(C)=N.F | 205 ± 2 | loss of hydrogen fluoride |
| C=C([NH3+])[C-](C)CF | 318 ± 2 | [1,3] hydrogen shift |


Start: C=C(/C=C/C)CCF

| product | barrier (kJ/mol) | kind |
|---|---|---|
| CC1C=C(CCF)C1 | 188 ± 2 | ring closure (ring of 4) |
| C=CC(=C)/C=C/C.F | 263 ± 2 | loss of hydrogen fluoride |
| C=C/C=C(/C)CCF | 366 ± 2 | [1,5] hydrogen shift |


Start: CN[SiH2]CF.NCP

| product | barrier (kJ/mol) | kind |
|---|---|---|
| CF.CN[SiH2]NCP | 187 ± 2 |  |


Start: CC[SiH2]O/C(C)=C(/C)O

| product | barrier (kJ/mol) | kind |
|---|---|---|
| CC/[SiH]=[O+]\[C-](C)C(C)O | 260 ± 3 | [1,4] hydrogen shift |
| C.CC[SiH2]OC(C)=C=O | 408 ± 3 | loss of methane |


Start: CC1=C[C@@]2(F)C(=O)[C@@H]12

| product | barrier (kJ/mol) | kind |
|---|---|---|
| CC1=CC(=O)C(F)=C1 | 17 ± 9 | ring opening |


Start: Cc1ccoc1C.S=C=C=CCCl

| product | barrier (kJ/mol) | kind |
|---|---|---|
| Cc1cc(SC#CCCCl)oc1C | 180 ± 4 | addition |


Start: C=C1NC(=O)C1(F)S

| product | barrier (kJ/mol) | kind |
|---|---|---|
| C=C1[NH+]=C(O)C1(F)[S-] | 158 ± 2 | [1,4] hydrogen shift |
| C[C@@]12NC(=O)[C@]1(F)S2 | 183 ± 2 |  |
| C=C(N)C1(F)SC1=O | 206 ± 2 |  |
| C=C1NC(=O)C1=S.F | 210 ± 2 | loss of hydrogen fluoride |
| C=CNC(=O)C(F)=S | 271 ± 9 |  |
| C=C(NC=O)C(F)=S | 280 ± 2 |  |
| C=C1N=C(O)C1(F)S | 283 ± 2 | [1,3] hydrogen shift |
| C=C=C(F)S.N=C=O | 297 ± 3 | retro-[2+2] cycloaddition |


Start: C[C@]12B[C@@H](O)[C@H](C1)C2

| product | barrier (kJ/mol) | kind |
|---|---|---|
| C[C@]12BC[C@H](C1)[C@@H]2O | 91 ± 2 |  |
| B[C@@H](O)[C@H]1C=C(C)C1 | 146 ± 3 |  |
| CC1(BCO)C=CC1 | 303 ± 9 |  |
| CC1=B[C@@H](O)[C@@H](C)C1 | 344 ± 9 |  |
| CC1(BC=O)CCC1 | 347 ± 3 |  |


Start: C[C@@H](N)[C@@](C)(O)[C@]1(C)CC1=O

| product | barrier (kJ/mol) | kind |
|---|---|---|
| C=C(C(C)=O)[C@](C)(O)[C@@H](C)N | 212 ± 3 |  |
| C.C[C@@H](N)C(=O)[C@]1(C)CC1=O | 375 ± 3 | loss of methane |
| CC(=O)C1(C)CC1=O.CCN | 386 ± 3 |  |


Start: C/N=C(\C=O)C(C)CF

| product | barrier (kJ/mol) | kind |
|---|---|---|
| C=N/C(=C\O)C(C)CF | 154 ± 3 | [1,5] hydrogen shift |
| C=C(C)/C(C=O)=N/C.F | 270 ± 3 | loss of hydrogen fluoride |
| CN/C(C=O)=C(/C)CF | 277 ± 3 | [1,3] hydrogen shift |


Start: [SiH3][C@@]1([C@@H](Cl)Br)CN1

| product | barrier (kJ/mol) | kind |
|---|---|---|
| [CH2-]/[NH+]=C(\[SiH3])C(Cl)Br | 171 ± 2 | ring opening |
| C=N[C@@H]([SiH3])[C@@H](Cl)Br | 309 ± 2 |  |


Start: CC1=CNCC(C)=C1Cl

| product | barrier (kJ/mol) | kind |
|---|---|---|
| CC1=C(Cl)C(C)CN=C1 | 198 ± 3 | [1,5] hydrogen shift |
| CC1=C(Cl)C(C)C=[NH+][CH-]1 | 205 ± 3 | hydrogen shift |
| C=C(C)/C(Cl)=C(/C)C=N | 218 ± 3 | ring opening |
| CC1=C(Cl)C2(C)CN2C1 | 283 ± 3 |  |